Calculated reactions, lowest barriers found (gas phase, electronic energies; reactants and products apart; closed-shell steps only)

reaction, barrier, reaction energy (kcal/mol)
CC1=CP2C[C@@H]2[C@H]1C>>CC1=C(C)CCP=C1  53.6 ± 0.6  0.0 ± 0.6
CC1=CP2C[C@@H]2[C@H]1C>>C[C@@H]1C=CP=C[C@@H]1C  66.5 ± 0.6  +6.2 ± 0.6
CCO[SiH2]C(C)C(C)=N>>C=C(N)C(C)[SiH2]OCC  66.6 ± 0.6  +4.7 ± 0.6
CCO[SiH2]C(C)C(C)=N>>C[C@@H]1O[SiH2][C@@H](C)[C@@]1(C)N  81.2 ± 0.7  -8.7 ± 0.6
CCO[SiH2]C(C)C(C)=N>>C/C=[SiH]/OCC.CC=N  82.0 ± 0.6  +49.2 ± 0.6
CCO[SiH2]C(C)C(C)=N>>CCO[SiH2]/C(C)=C(/C)N  83.7 ± 0.7  +0.9 ± 0.6
CCO[SiH2]C(C)C(C)=N>>C=CC(C)=N.CC.O=[SiH2]  90.9 ± 0.6  +56.2 ± 0.6
CCO[SiH2]C(C)C(C)=N>>CC#N.CCO[SiH2]CC  97.5 ± 0.7  +6.1 ± 0.6
CCO[SiH2]C(C)C(C)=N>>C.CCO[SiH2]C(C)C#N  100.5 ± 0.7  +3.4 ± 0.6
CC(Cl)C1([SiH2]N)CC1>>CC/C(=[SiH]/N)C(C)Cl  65.1 ± 2.1  +14.7 ± 0.6
CC(Cl)C1([SiH2]N)CC1>>C/C=C(\[SiH2]N)C(C)Cl  67.2 ± 0.6  -6.0 ± 0.6
CC(Cl)C1([SiH2]N)CC1>>CC/C([SiH2]N)=C(/C)Cl  78.1 ± 2.1  -6.8 ± 0.6
CC(Cl)C1([SiH2]N)CC1>>CC(Cl)C1CC1.N=[SiH2]  79.8 ± 0.6  +53.3 ± 0.6
C[C@](F)(SN)[C@](C)(S)Cl>>C[C-]([SH+]Cl)C(C)(F)SN  36.6 ± 0.6  +25.2 ± 0.6
C[C@](F)(SN)[C@](C)(S)Cl>>C[C@@](F)(S)[C@](C)(Cl)SN  55.4 ± 0.7  +0.1 ± 0.6
C[C@](F)(SN)[C@](C)(S)Cl>>C=C(SN)C(C)(S)Cl.F  57.9 ± 0.7  +17.2 ± 0.6
C[C@](F)(SN)[C@](C)(S)Cl>>C=C(Cl)C(C)(F)SN.S  66.0 ± 2.1  +20.2 ± 0.6
C[C@](F)(SN)[C@](C)(S)Cl>>C[C@](F)(SN)[C@H](S)CCl  70.6 ± 0.7  +1.3 ± 0.6
Fn1oonc(Cl)o1>>O=NC(=O)Cl.O=NF  5.1 ± 0.6  -81.1 ± 0.6
C#CC(Br)=C=C.NCC=O>>C=C1OC(CN)C=C=C1Br  26.6 ± 0.7  -20.2 ± 0.7
C#CC(Br)=C=C.NCC=O>>C=C1C(Br)=C=COC1CN  32.7 ± 0.7  -17.3 ± 0.7
C#CC(Br)=C=C.NCC=O>>C#CC(Br)(C#C)C(O)CN  34.9 ± 0.7  -11.8 ± 0.7
C#CC(Br)=C=C.NCC=O>>C=C=C(Br)C(=C)C(=O)CN  44.3 ± 0.7  -43.3 ± 0.7